Calculated reactions, lowest barriers found (gas phase, no zero-point energy; reactants and products apart; closed-shell steps only; machine-learned potential)

Reactant: CC[C@]1(Cl)C[C@@H](O)O[C@@]1(C)N
Product: CC[C@](Cl)(CC=O)[C@](C)(N)O
Barrier: 47 ± 1 kcal/mol
Reaction energy: 9 ± 1 kcal/mol

Reactant: CC[C@]1(Cl)C[C@@H](O)O[C@@]1(C)N
Product: CCC(Cl)(CC(O)O)C(C)=N
Barrier: 50 ± 1 kcal/mol
Reaction energy: 9 ± 1 kcal/mol

* * *

Reactant: C[C@]1(N)S[C@H](N)S[C@H]1O
Product: C[C@](N)(SC=N)[C@H](O)S
Barrier: 43 ± 1 kcal/mol
Reaction energy: 13 ± 1 kcal/mol

Reactant: C[C@]1(N)S[C@H](N)S[C@H]1O
Product: C[C@@](N)(C=O)S[C@H](N)S
Barrier: 50 ± 1 kcal/mol
Reaction energy: 10 ± 1 kcal/mol

Reactant: C[C@]1(N)S[C@H](N)S[C@H]1O
Product: C[C@](N)(S)[C@H](O)SC=N
Barrier: 59 ± 1 kcal/mol
Reaction energy: 12 ± 1 kcal/mol

* * *

Reactant: C/C=C(\C)NCC
Product: C=C.CCC(C)=N
Barrier: 56 ± 1 kcal/mol
Reaction energy: 16 ± 1 kcal/mol

Reactant: C/C=C(\C)NCC
Product: C.C=N/C(C)=C/C
Barrier: 86 ± 2 kcal/mol
Reaction energy: 19 ± 1 kcal/mol

* * *

Reactant: C#CNCN.C#COCOC
Product: C=C=O.COCC=C=NCN
Barrier: 40 ± 1 kcal/mol
Reaction energy: -48 ± 1 kcal/mol

* * *

Reactant: NC1(C2[BH2-][OH+]2)CCNCC1
Product: N[C@]1([C@H]2[BH2-][OH+]2)[CH-]C[NH2+]CC1
Barrier: 73 ± 1 kcal/mol
Reaction energy: 68 ± 1 kcal/mol

Reactant: NC1(C2[BH2-][OH+]2)CCNCC1
Product: CCNCCC(=N)C1[BH2-][OH+]1
Barrier: 101 ± 1 kcal/mol
Reaction energy: 12 ± 1 kcal/mol

Reactant: NC1(C2[BH2-][OH+]2)CCNCC1
Product: C=NCC[C@](C)(N)[C@H]1[BH2-][OH+]1
Barrier: 123 ± 1 kcal/mol
Reaction energy: 15 ± 1 kcal/mol

* * *

Reactant: S=CCC1C=C1
Product: C=CSC1C=C1
Barrier: 29 ± 1 kcal/mol
Reaction energy: 1 ± 1 kcal/mol

Reactant: S=CCC1C=C1
Product: S=C1C[C@H]2C[C@@H]12
Barrier: 49 ± 2 kcal/mol
Reaction energy: -28 ± 1 kcal/mol

* * *

Reactant: CC[C@H](O)[C@@H]1C=CC1
Product: C=C/C=C\C(O)CC
Barrier: 40 ± 1 kcal/mol
Reaction energy: -8 ± 1 kcal/mol

Reactant: CC[C@H](O)[C@@H]1C=CC1
Product: C1=CCC1.CCC=O
Barrier: 50 ± 1 kcal/mol
Reaction energy: 16 ± 1 kcal/mol

Reactant: CC[C@H](O)[C@@H]1C=CC1
Product: CC[C@@H]1O[C@@H]2CC[C@@H]21
Barrier: 69 ± 1 kcal/mol
Reaction energy: 6 ± 1 kcal/mol

Reactant: CC[C@H](O)[C@@H]1C=CC1
Product: C/C=C/C1C=CC1.O
Barrier: 72 ± 1 kcal/mol
Reaction energy: 13 ± 1 kcal/mol

Reactant: CC[C@H](O)[C@@H]1C=CC1
Product: CC/C=C1\C=CC1.O
Barrier: 72 ± 1 kcal/mol
Reaction energy: 12 ± 1 kcal/mol

Reactant: CC[C@H](O)[C@@H]1C=CC1
Product: CC[C@@H]1O[C@@H]2C[C@H]1C2
Barrier: 74 ± 1 kcal/mol
Reaction energy: -5 ± 1 kcal/mol

Reactant: CC[C@H](O)[C@@H]1C=CC1
Product: CC.O=CC1C=CC1
Barrier: 90 ± 1 kcal/mol
Reaction energy: 15 ± 1 kcal/mol

* * *

Reactant: C1=C[C@H]2N[C@H]2S1.N#CC(N)C#N
Product: N#CC(N)=C=N[C@H]1CS[C@@H]2N[C@@H]21
Barrier: 38 ± 1 kcal/mol
Reaction energy: -1 ± 1 kcal/mol

Reactant: C1=C[C@H]2N[C@H]2S1.N#CC(N)C#N
Product: N#C[C@@H](N)C(=N)[C@@H]1C=C2N[C@H]2S1
Barrier: 71 ± 1 kcal/mol
Reaction energy: 29 ± 1 kcal/mol